Isomers by computed energy, kcal/mol (gas phase, electronic energies; best shapes found; machine-learned potential, ±0.6 kcal/mol)

C/C=N/C=C\C(CBr)=N\C ≈ C/C=N/C=C\C(CBr)=N/C < C=N/C(=C\C=N\CC)CBr < C=N/C(=C\C=N/CC)CBr < C/C=N/C1C=C(CBr)N1C
0, 0, 2, 5, 17

---

CC(=C=O)[SiH](C)C=N < C=C(N)/[SiH]=C(/C)C=O ≈ CC(=C=O)[Si@@H]1C[C@H]1N
0, 22, 22

---

CCC(O)NC(C)=N < C[C@@H]1N[C@@H](C)[C@@H](O)N1 ≈ C[C@@H]1N[C@H](C)[C@@H](O)N1 < C[C@H]1[C@@H](O)N[C@]1(C)N < C=C[C@@H](O)N[C@H](C)N
0, 8, 8, 19, 24

---

C/C=[O+]/P(C)C < C/[O+]=C/P(C)C < CC1[O+](C)P1C < C[OH+]C#P(C)C
0, 17, 26, 85